Calculated reactions, lowest barriers found (gas phase, no zero-point energy; reactants and products apart; closed-shell steps only)

reactant: CBCSN
product: C[BH2-]/C=[S+]/N
barrier: 194 ± 1 kJ/mol
reaction energy: +148 ± 1 kJ/mol

reactant: CBCSN
product: C.N[S+]1[BH-]=C1
barrier: 234 ± 2 kJ/mol
reaction energy: +117 ± 2 kJ/mol

reactant: N=C(N)[C@]1(CO)CN[C@H]1F
product: C=O.NC(N)=C1CNC1F
barrier: 155 ± 3 kJ/mol
reaction energy: +141 ± 3 kJ/mol

reactant: N=C(N)[C@]1(CO)CN[C@H]1F
product: F.N=C(N)C1(CO)C=NC1
barrier: 157 ± 3 kJ/mol
reaction energy: +73 ± 3 kJ/mol

reactant: N=C(N)[C@]1(CO)CN[C@H]1F
product: NC1(N)OC[C@]12CN[C@H]2F
barrier: 198 ± 3 kJ/mol
reaction energy: +72 ± 3 kJ/mol

reactant: N=C(N)[C@]1(CO)CN[C@H]1F
product: C=NC(F)C(CO)=C(N)N
barrier: 225 ± 3 kJ/mol
reaction energy: +21 ± 3 kJ/mol

reactant: N=C(N)[C@]1(CO)CN[C@H]1F
product: N.N#C[C@]1(CO)CN[C@H]1F
barrier: 288 ± 3 kJ/mol
reaction energy: +57 ± 3 kJ/mol

reactant: N=C(N)[C@]1(CO)CN[C@H]1F
product: C=O.N=C(N)[C@@H]1CN[C@H]1F
barrier: 378 ± 3 kJ/mol
reaction energy: +100 ± 3 kJ/mol

reactant: N=C(N)[C@]1(CO)CN[C@H]1F
product: N=C=N.OC[C@H]1CN[C@H]1F
barrier: 418 ± 3 kJ/mol
reaction energy: +110 ± 3 kJ/mol

reactant: CC(S)COC=S
product: C[C@H]1CO[C@H](S)S1
barrier: 144 ± 2 kJ/mol
reaction energy: -15 ± 2 kJ/mol

reactant: CC(S)COC=S
product: C=C(C)S.O=CS
barrier: 205 ± 2 kJ/mol
reaction energy: +54 ± 2 kJ/mol

reactant: CC(S)COC=S
product: CC(CO)SC=S
barrier: 224 ± 2 kJ/mol
reaction energy: -5 ± 2 kJ/mol

reactant: CC(S)COC=S
product: C/C=C/OC=S.S
barrier: 302 ± 2 kJ/mol
reaction energy: +92 ± 2 kJ/mol

reactant: CC(S)COC=S
product: S[C@H]1CO[C@@H](S)C1
barrier: 312 ± 2 kJ/mol
reaction energy: -10 ± 2 kJ/mol

reactant: CC(S)COC=S
product: CC=S.COC=S
barrier: 363 ± 2 kJ/mol
reaction energy: +101 ± 2 kJ/mol

reactant: FCCSC1=CNS1
product: N=CC(=S)SCCF
barrier: 117 ± 9 kJ/mol
reaction energy: -102 ± 2 kJ/mol

reactant: FCCSC1=CNS1
product: C=CF.S=C1CNS1
barrier: 189 ± 2 kJ/mol
reaction energy: +57 ± 2 kJ/mol

reactant: CNC(C)CF
product: C=C(C)NC.F
barrier: 274 ± 2 kJ/mol
reaction energy: +24 ± 2 kJ/mol

reactant: CNC(C)CF
product: CN=C(C)C.F
barrier: 275 ± 2 kJ/mol
reaction energy: +13 ± 2 kJ/mol

reactant: CNC(C)CF
product: C=CCF.CN
barrier: 284 ± 2 kJ/mol
reaction energy: +95 ± 2 kJ/mol

reactant: CNC(C)CF
product: CNC1CC1.F
barrier: 370 ± 2 kJ/mol
reaction energy: +86 ± 2 kJ/mol

reactant: CNC(C)CF
product: CCC(F)NC
barrier: 514 ± 2 kJ/mol
reaction energy: -36 ± 2 kJ/mol

reactant: C=C1CP2NC12
product: C=C1[CH-][NH+]=PC1
barrier: 89 ± 9 kJ/mol
reaction energy: -31 ± 2 kJ/mol

reactant: C=C1CP2NC12
product: C=C(C)C1N=P1
barrier: 214 ± 2 kJ/mol
reaction energy: +30 ± 2 kJ/mol

reactant: C=C1CP2NC12
product: C=C1C=PC1N
barrier: 232 ± 2 kJ/mol
reaction energy: +8 ± 2 kJ/mol

reactant: C=C[C@H]1/C(=N\O)[C@H](N)[C@@H]1PC
product: C=C[C@]1(C#N)[C@@H](PC)[C@H]1N.O
barrier: 236 ± 9 kJ/mol
reaction energy: -118 ± 3 kJ/mol

reactant: CC1(C)CN1CCN
product: CC1(C)CNCCN1
barrier: 265 ± 2 kJ/mol
reaction energy: -101 ± 2 kJ/mol

reactant: CC1(C)CN1CCN
product: C=C(C)CNCCN
barrier: 272 ± 2 kJ/mol
reaction energy: -34 ± 2 kJ/mol

reactant: CC1(C)CN1CCN
product: CC(C)C/N=C/CN
barrier: 273 ± 9 kJ/mol
reaction energy: -68 ± 2 kJ/mol

reactant: CC1(C)CN1CCN
product: C=CN1CC1(C)C.N
barrier: 309 ± 2 kJ/mol
reaction energy: +48 ± 2 kJ/mol

reactant: C=C=C1CCN1O
product: C=CC1=[N+]([O-])CC1
barrier: 119 ± 2 kJ/mol
reaction energy: -107 ± 2 kJ/mol

reactant: C=C=C1CCN1O
product: C=C(O)C1=NCC1
barrier: 207 ± 2 kJ/mol
reaction energy: -244 ± 2 kJ/mol

reactant: BrSOC1=CC1.ClC[C@H]1[C@@H]2C[C@H]12
product: ClC[C@H](C1CC1)[C@H]1C=C1OSBr
barrier: 255 ± 9 kJ/mol
reaction energy: -186 ± 4 kJ/mol

reactant: BrSOC1=CC1.ClC[C@H]1[C@@H]2C[C@H]12
product: ClC[C@H]1C[C@@H]1C[C@H]1C=C1OSBr
barrier: 273 ± 4 kJ/mol
reaction energy: -191 ± 4 kJ/mol

reactant: CPCC(C)C.ClC1=NCC=N1
product: CC(C)CP(C)N1CCN=C1Cl
barrier: 159 ± 4 kJ/mol
reaction energy: -122 ± 4 kJ/mol

reactant: CPCC(C)C.ClC1=NCC=N1
product: C=N/C(Cl)=N\CP(C)CC(C)C
barrier: 296 ± 4 kJ/mol
reaction energy: -16 ± 4 kJ/mol

reactant: C=C(N)C(N)NC
product: C=C(N)C=N.CN
barrier: 215 ± 2 kJ/mol
reaction energy: +74 ± 2 kJ/mol

reactant: C=C(N)C(N)NC
product: C=C(N)/C=N/C.N
barrier: 246 ± 2 kJ/mol
reaction energy: +31 ± 2 kJ/mol

reactant: C=C(N)C(N)NC
product: C=C(N)/C=N\C.N
barrier: 264 ± 2 kJ/mol
reaction energy: +73 ± 2 kJ/mol

reactant: C=C(N)C(N)NC
product: CNC(N)C(C)=N
barrier: 282 ± 2 kJ/mol
reaction energy: -7 ± 2 kJ/mol

reactant: C=C(N)C(N)NC
product: C=CN.CNC=N
barrier: 325 ± 2 kJ/mol
reaction energy: +57 ± 2 kJ/mol